Loss of hydrogen: 12 computed examples (electronic energies, gas phase; reactants and products apart; closed-shell steps only)

barrier, reaction energy in kcal/mol
[C-]#[N+]C(=C=S)C=N>>[C-]#[N+]C(=C=S)C#N.[H][H]  107.9 ± 0.5  +26.1 ± 0.5
OCC1CN1>>O=CC1CN1.[H][H]  91.4 ± 0.4  +24.6 ± 0.3
[SiH3]C1CN1>>[H][H].[SiH2]=C1CN1  95.3 ± 0.3  +60.2 ± 0.3
CCC/C(O)=C/CCO>>CCCC(=O)/C=C/CO.[H][H]  65.7 ± 0.4  +27.9 ± 0.4
C1CN1.CNC>>C1=NC1.CNC.[H][H]  72.8 ± 0.4  +42.2 ± 0.4
C1CN1.NN>>C1CN1.N=N.[H][H]  81.9 ± 0.5  +32.0 ± 0.3
[BH3-][N+]#CCCC(=O)O>>BN=C1CCC(=O)O1.[H][H]  38.0 ± 0.6  +14.9 ± 0.6
C1CN1.CN(C)C>>C1=NC1.CN(C)C.[H][H]  71.2 ± 0.5  +42.2 ± 0.5
[BH3-][N+]#CCCC(=O)O>>B/N=C1/CCC(=O)O1.[H][H]  38.0 ± 0.6  +15.1 ± 0.6
C1CN1.NO>>C1CN1.N=O.[H][H]  73.1 ± 0.4  +44.1 ± 2.0
BS/C(=N\CO)SC>>CSC1=NC(O)BS1.[H][H]  35.1 ± 0.6  +7.6 ± 0.6
SC1CN1>>S=C1CN1.[H][H]  85.2 ± 0.3  +33.4 ± 0.3